Lowest calculated barriers found (gas phase, electronic energies; reactants and products apart; closed-shell steps only; from a machine-learned potential)

C=C=CSC.O=C=CCl

| product | barrier (kJ/mol) | reaction energy (kJ/mol) |
|---|---|---|
| C=C1[C@@H](Cl)C(=O)[C@@H]1SC | 72 ± 3 | -175 ± 3 |
| C#CC(SC)C(=O)CCl | 175 ± 3 | -119 ± 3 |


Br.COC(=O)CBr

| product | barrier (kJ/mol) | reaction energy (kJ/mol) |
|---|---|---|
| COC(O)(Br)CBr | 65 ± 2 | +7 ± 2 |
| CO.O=C(Br)CBr | 100 ± 2 | +53 ± 2 |
| CBr.O=C(O)CBr | 283 ± 2 | -24 ± 2 |


C/N=C(/C)C#N.S/C(=C\Cl)[C-]1C2O[S+]12

| product | barrier (kJ/mol) | reaction energy (kJ/mol) |
|---|---|---|
| C/N=C(/C)C(=N)C(Cl)/C([S-])=C1\C2O[S+]12 | 97 ± 4 | -47 ± 4 |
| C/N=C(/C)C(=N)C(Cl)/C([S-])=C1/C2O[S+]12 | 98 ± 4 | -40 ± 4 |


C#[N+][O-].CS(=O)(=O)CBr

| product | barrier (kJ/mol) | reaction energy (kJ/mol) |
|---|---|---|
| C#N.CS1(=O)(CBr)OO1 | 271 ± 3 | +217 ± 3 |


N#CC#CC1(O)CP1

| product | barrier (kJ/mol) | reaction energy (kJ/mol) |
|---|---|---|
| N#CC#CC(=O)CP | 187 ± 9 | -37 ± 2 |
| C=[PH]=C(O)C#CC#N | 207 ± 9 | +154 ± 2 |
| N#CC#CC1=PC1.O | 243 ± 2 | +68 ± 2 |
| N=C=C=C1P2CC12O | 285 ± 2 | +82 ± 2 |
| N#CC#CC1=[PH]=C1.O | 323 ± 2 | +107 ± 2 |
| N#C/C=C1/P2CC12O | 329 ± 2 | -68 ± 2 |
| CPC(=O)C#CC#N | 336 ± 3 | -40 ± 2 |
| N#C/C=C1/OC12CP2 | 357 ± 2 | +43 ± 2 |


CCCBr.CCO

| product | barrier (kJ/mol) | reaction energy (kJ/mol) |
|---|---|---|
| Br.CCCOCC | 211 ± 2 | +19 ± 2 |
| CC(O)Br.CCC | 268 ± 2 | -20 ± 2 |
| Br.CCCCCO | 304 ± 2 | -6 ± 2 |


BO.BrCCc1ccccc1

| product | barrier (kJ/mol) | reaction energy (kJ/mol) |
|---|---|---|
| OBC1C=CCC(CCBr)=C1 | 186 ± 3 | -5 ± 3 |
| OBC1C=CCC=C1CCBr | 191 ± 3 | +5 ± 3 |
| OB[C@H]1C=C[C@H](CCBr)C=C1 | 192 ± 3 | +13 ± 3 |
| BOC1CC=CC=C1CCBr | 271 ± 3 | +82 ± 3 |
| BO[C@@H]1C=CC=C[C@H]1CCBr | 290 ± 3 | +94 ± 3 |


CO/C=N\C#CO

| product | barrier (kJ/mol) | reaction energy (kJ/mol) |
|---|---|---|
| CC(O)=C=NC=O | 242 ± 2 | -130 ± 2 |